Computed reactions and their energies (electronic energies, gas phase; products apart; ±0.6 kcal/mol)

CN(N)C(=O)C1=N[CH2:1][CH2:2]1>>CN(N)C(=O)C(N=[CH2:1])=[CH2:2]
broken C1-C2
energy change -1.0 kcal/mol

O=C(C1=NCC1)N([CH3:1])[NH2:2]>>O=C(C1=NCC1)N([CH2-:1])[NH3+:2]
broken C1-H3; formed N2-H3
energy change 73.5 kcal/mol

C[N:1]([NH2:2])[C:3](=O)C1=NCC1>>C[N:1]=[NH:2].O=[CH:3]C1=NCC1
broken N1-C3, N2-H4; formed C3-H4
energy change 34.7 kcal/mol